Calculated relative energies of isomers, kcal/mol (electronic energies, gas phase; best shapes found; from a machine-learned potential, ±0.7 kcal/mol)

isomer,energy
CCCNC(C)(C)O,0
CCCC(C)(C)NO,32
CCCC(C)(C)[NH2+][O-],49

isomer,energy
C[C@H]1CC[C@H](C=O)[Si@]1(C)O,0
CCCCC(C=O)[Si](C)=O,35
CC(CCCC=O)[Si](C)=O,38
C=[Si](O)C(C=O)CCCC,48

isomer,energy
CN(C)OCCc1ccc(Cl)cc1,0
CON(C)CCc1ccc(Cl)cc1,1
C[N+](C)([O-])CCc1ccc(Cl)cc1,10
C[N+](C)(O)[CH-]Cc1ccc(Cl)cc1,48

isomer,energy
C/C=C(/C)C(C)CC(=O)Br,0
C=C(C(C)=O)C(C)CCBr,4
C=C1[C@H](C)C[C@@H](Br)O[C@H]1C,6
C=C([C@H](C)O)[C@H](C)/C=C/Br,24
C=CO[C@H](Br)C[C@@H](C)C=C,29

isomer,energy
C[C@]1(CO)[C@@H](Cl)C(=O)NN1S,0
C[C@]1(N(N)S)COC(=O)[C@@H]1Cl,0
CC1(N(N)S)COC(O)=C1Cl,22
CC(CO)(C(Cl)=C=O)N(N)S,34
CC(CO)(C(Cl)=C=O)N([NH3+])[S-],55

isomer,energy
CC1=CCCN=C(C)C1S,0
C=C1NCCC[C@]2(C)S[C@H]12,1
C=C1NCCC=C(C)C1S,5
C=C/C=C(/C)C(S)C(C)=N,9
C=CNCC/C=C(/C)C=S,17

isomer,energy
CN[C@@H]1OCN[C@H](C)S1,0
C[C@H]1NCON[C@@H](C)S1,30
C/C=N/CONC(C)S,44

isomer,energy
C=C=C=P(C)(F)F,0
CP(F)C#CCF,11
C=C=C(F)P(C)F,15
CP1C(F)=C1CF,45

isomer,energy
CCC(=O)CCOC=O,0
C[C@H]1C(=O)CCO[C@@H]1O,4
CC(C=O)C(=O)CCO,13
C[C@H]1C(=O)C[CH-][OH+][C@@H]1O,88

isomer,energy
C[C@H]1CC[C@H](C)C1BCN,0
CC[C@H](C)[C@H]1BCNCC1,2
C=C[C@H](BCN)[C@@H](C)CC,15